Computed reactions and barriers (electronic energies, gas phase; reactants and products apart; closed-shell steps only; machine-learned potential)

COC(=O)[CH:1]1/C(=C/S)[CH2:2]1 → CO/C([O-])=[CH:1]/C(C=[SH+])=[CH2:2] (ring opening): broken C1–C2; activation energy 37.2 ± 2.1 kcal/mol, ΔE = 33.2 ± 2.1 kcal/mol

COC(C1C/C1=C\[SH:2])=[O:1] → COC(C1C/C1=C\[S-:2])=[OH+:1] ([1,6] hydrogen shift): broken S2–H3; formed O1–H3; activation energy 43.1 ± 0.6 kcal/mol, ΔE = 42.6 ± 0.7 kcal/mol

COC(=O)[CH:1]1/C(=C/[SH:3])[CH2:2]1 → COC(=O)/[CH:1]=C(/C=[S:3])[CH3:2] (rearrangement): broken C1–C2, S3–H4; formed C2–H4; activation energy 47.8 ± 2.1 kcal/mol, ΔE = -22.0 ± 0.7 kcal/mol

COC(=[O:1])[CH:2]1C/[C:3]1=[CH:4]\S → CO/C([OH:1])=[CH:2]\C[C:3]#[C:4]S (rearrangement): broken C2–C3, C4–H5; formed O1–H5; activation energy 65.0 ± 0.6 kcal/mol, ΔE = 26.2 ± 0.6 kcal/mol

COC(=[O:1])[CH:2]1C/C1=C\S → CO/C([OH:1])=[C:2]1\C\C1=C/S ([1,3] hydrogen shift): broken C2–H3; formed O1–H3; activation energy 74.6 ± 0.6 kcal/mol, ΔE = 36.1 ± 0.6 kcal/mol

C[C:1]1=[CH:2]C(S)=CO1.O/N=C1\NO[PH:3]1 → C[C:1]1([P:3]2ON/C2=N\O)OC=C(S)[CH2:2]1 (addition): broken P3–H4; formed C1–P3, C2–H4; activation energy 30.3 ± 0.9 kcal/mol, ΔE = -14.0 ± 0.9 kcal/mol

CC1=C[C:1](S)=[CH:2]O1.N(/[OH:3])=[C:4]1/NOP1 → CC1=C[C@:1](S)([C@:4]2(N=[O:3])NOP2)[CH2:2]O1 (addition): broken O3–H5; formed C1–C4, C2–H5; activation energy 36.4 ± 0.9 kcal/mol, ΔE = 3.8 ± 0.9 kcal/mol

C[C:1]1=[CH:2]C(S)=CO1.N(/[OH:3])=[C:4]1/NOP1 → C[C@H:1]1OC=C(S)[C@@H:2]1[C@@:4]1(N=[O:3])NOP1 (addition): broken O3–H5; formed C1–H5, C2–C4; activation energy 41.2 ± 0.9 kcal/mol, ΔE = 7.5 ± 0.9 kcal/mol

C[C:1]1=[CH:2]C(S)=CO1.N(/[OH:3])=[C:4]1/NOP1 → C[C@H:1]1OC=C(S)[C@@H:2]1[C@:4]1(N=[O:3])NOP1 (addition): broken O3–H5; formed C1–H5, C2–C4; activation energy 42.0 ± 1.0 kcal/mol, ΔE = 3.4 ± 0.9 kcal/mol

C/C=C/[C@H](C)[C@H:1]([NH2:2])[Cl:3] → C/C=C/C(C)[CH:1]=[NH:2].[ClH:3] (loss of hydrogen chloride): broken C1–Cl3, N2–H4; formed Cl3–H4; activation energy 23.2 ± 0.6 kcal/mol, ΔE = 18.3 ± 0.6 kcal/mol

C/[CH:1]=C/[C@H:2](C)[C@@H:3](Cl)[NH2:4] → C[CH2:1]/C=[CH:2]/C.Cl[CH:3]=[NH:4] (fragmentation): broken C2–C3, N4–H5; formed C1–H5; activation energy 59.1 ± 0.6 kcal/mol, ΔE = 22.8 ± 0.6 kcal/mol

C[C@H]([C@@H](Cl)[NH2:3])/[CH:2]=[CH:1]/C → C[C@@H]1[C@@H](Cl)[NH:3][C@H:1](C)[CH2:2]1 (rearrangement): broken N3–H4; formed C1–N3, C2–H4; activation energy 76.7 ± 0.6 kcal/mol, ΔE = -12.8 ± 0.6 kcal/mol

FC1(OCl)S[PH:1]1.F[C:3](F)=[O:2] → FC1(OCl)S[P:1]1[O:2][CH:3](F)F (addition): broken P1–H4; formed P1–O2, H4–C3; activation energy 42.3 ± 0.7 kcal/mol, ΔE = -21.9 ± 0.7 kcal/mol

NC(F)=[C:2]=[CH:3]O.O[CH2:1][S+]1[BH2-]C1Cl → N/C(F)=[CH:2]/[CH:3](O)[CH:1](O)[S+]1[BH2-]C1Cl (addition): broken C1–H4; formed C1–C3, H4–C2; activation energy 80.4 ± 0.9 kcal/mol, ΔE = -41.3 ± 0.8 kcal/mol

CC(F)(ON)[C:2]([O:1]C)=[NH:3] → CC(F)(ON)[C:2]#[N:3].C[OH:1] (loss of methanol): broken O1–C2, N3–H4; formed O1–H4; activation energy 65.0 ± 0.6 kcal/mol, ΔE = 15.9 ± 0.6 kcal/mol

CO[C:1](=[NH:2])[C:3](O[NH2:6])([CH3:4])[F:5] → CO[C:1]1([NH2:2])[C:3](=[CH2:4])O[NH:6]1.[FH:5] (loss of hydrogen fluoride): broken C3–F5, C4–H7, N6–H8; formed C1–N6, N2–H7, F5–H8; activation energy 70.9 ± 0.7 kcal/mol, ΔE = 31.2 ± 0.7 kcal/mol

CC(C)/C(=N/[CH3:1])C(F)=[S:2] → CC(C)/C(N=[CH2:1])=C(\F)[SH:2] ([1,5] hydrogen shift): broken C1–H3; formed S2–H3; activation energy 34.6 ± 0.6 kcal/mol, ΔE = 8.3 ± 0.6 kcal/mol

O[S:3][C@@H:2]([C@H]1CCS1)[NH2:1] → C1CC([CH:2]=[NH:1])S1.O[SH:3] (fragmentation): broken N1–H4, C2–S3; formed S3–H4; activation energy 46.0 ± 0.6 kcal/mol, ΔE = 23.4 ± 0.6 kcal/mol

N[C@@H:1](SO)[C@H:2]1CC[S:3]1 → N/[C:1](SO)=[CH:2]\CC[SH:3] (rearrangement): broken C1–H4, C2–S3; formed S3–H4; activation energy 56.1 ± 2.1 kcal/mol, ΔE = -4.2 ± 0.6 kcal/mol

N[C@H:1]([C@H]1CCS1)[S:2][OH:3] → N[C:1](C1CCS1)=[S:2].[OH2:3] (loss of water): broken C1–H4, S2–O3; formed O3–H4; activation energy 58.5 ± 0.6 kcal/mol, ΔE = -17.6 ± 0.6 kcal/mol

OS[C@H:2]([NH2:1])[C@H:3]1CC[S:4]1 → OS[C@@H:2]1[C@@H:3]([NH2:1])CC[S:4]1 (rearrangement): broken N1–C2, C3–S4; formed N1–C3, C2–S4; activation energy 59.7 ± 0.6 kcal/mol, ΔE = -16.9 ± 0.6 kcal/mol

N[C@@H](S[OH:1])[C@H]1C[CH2:2][S:3]1 → N[C@H]1S[O:1][S:3][C@@H]1C[CH3:2] (rearrangement): broken O1–H4, C2–S3; formed O1–S3, C2–H4; activation energy 68.0 ± 2.1 kcal/mol, ΔE = 2.1 ± 0.6 kcal/mol